Reactions found by calculation (gas phase, electronic energies; relative to the pair in contact; products in contact; machine-learned potential)

reactant: C=[O+:2][CH3:3].COC(=O)[O:1]CCO
product: C=[O:2].COC(=O)[O+:1](CCO)[CH3:3]
bonds: broken O2–C3; formed O1–C3
barrier: 17 ± 1 kcal/mol
reaction energy: 4 ± 1 kcal/mol

reactant: C=[O+:2][CH3:3].COC(OCCO)=[O:1]
product: C/[O+]=C(/OCCO)[O:1][CH3:3].C=[O:2]
bonds: broken O2–C3; formed O1–C3
barrier: 41 ± 1 kcal/mol
reaction energy: -9 ± 1 kcal/mol

---

reactant: C=[O+:2][CH3:3].COC(=O)COC(=O)[O:1]C
product: C=[O:2].COC(=O)COC(=O)[O+:1](C)[CH3:3]
bonds: broken O2–C3; formed O1–C3
barrier: 54 ± 1 kcal/mol
reaction energy: 14 ± 1 kcal/mol

---

reactant: C=C(C)COC(=O)[O:1]C.C=[O+:2][CH3:3]
product: C=C(C)COC(=O)[O+:1](C)[CH3:3].C=[O:2]
bonds: broken O2–C3; formed O1–C3
barrier: 16 ± 1 kcal/mol
reaction energy: 2 ± 1 kcal/mol

reactant: C=C(C)C[O:1]C(=O)OC.C=[O+:2][CH3:3]
product: C=C(C)C[O+:1](C(=O)OC)[CH3:3].C=[O:2]
bonds: broken O2–C3; formed O1–C3
barrier: 44 ± 1 kcal/mol
reaction energy: -4 ± 1 kcal/mol

---

reactant: CO[C:1](OCCl)=[O:2].C[O+]=[CH2:3]
product: CO[C:1](OCCl)([OH:2])/[CH:3]=[O+]/C
bonds: broken C3–H4; formed C1–C3, O2–H4
barrier: 50 ± 1 kcal/mol
reaction energy: 10 ± 1 kcal/mol

reactant: C=[O+:2][CH3:3].C[O:1]C(=O)OCCl
product: C=[O:2].C[O+:1](C(=O)OCCl)[CH3:3]
bonds: broken O2–C3; formed O1–C3
barrier: 58 ± 1 kcal/mol
reaction energy: 15 ± 1 kcal/mol

reactant: C=[O+:2][CH3:3].COC(=O)[O:1]CCl
product: C=[O:2].COC(=O)[O+:1](CCl)[CH3:3]
bonds: broken O2–C3; formed O1–C3
barrier: 58 ± 1 kcal/mol
reaction energy: 14 ± 1 kcal/mol

---

reactant: COC(=O)[O:2][CH3:1].O=[N:3][O-]
product: COC([O-])=[O:2].O=[N+:3]([O-])[CH3:1]
bonds: broken C1–O2; formed C1–N3
barrier: 18 ± 1 kcal/mol
reaction energy: -11 ± 1 kcal/mol

reactant: CO[C:1](=O)[O:2]C.[O-][N:4]=[O:3]
product: CO[C:1](=O)[O-:3].C[O:2][N:4]=O
bonds: broken C1–O2, O3–N4; formed C1–O3, O2–N4
barrier: 43 ± 1 kcal/mol
reaction energy: -4 ± 1 kcal/mol

reactant: CO[C:1](=O)[O:2][CH3:3].O=N[O-]
product: CO[C:1](=O)[CH2:3][OH:2].O=N[O-]
bonds: broken C1–O2, C3–H4; formed C1–C3, O2–H4
barrier: 88 ± 1 kcal/mol
reaction energy: -6 ± 1 kcal/mol

---

reactant: CC(C)COC(=O)O[CH3:1].O=[N+]=[O:2]
product: CC(C)COC(=O)[O+]=[CH2:1].O=N[OH:2]
bonds: broken C1–H3; formed H3–O2
barrier: 35 ± 1 kcal/mol
reaction energy: -11 ± 1 kcal/mol

---

reactant: COC(=O)O[CH3:1].O=[N+]=[O:2]
product: COC(=O)[O+]=[CH2:1].O=N[OH:2]
bonds: broken C1–H3; formed H3–O2
barrier: 47 ± 2 kcal/mol
reaction energy: -15 ± 1 kcal/mol

---

reactant: CO[CH2:1][O:2][C:3](=O)[O:4]C.O=[N+:5]=O
product: C[O+]=[CH2:1].C[O:4][N+:5](=O)[O-].O=[C:3]=[O:2]
bonds: broken C1–O2, C3–O4; formed O4–N5
barrier: 18 ± 1 kcal/mol
reaction energy: -13 ± 1 kcal/mol

reactant: COCOC(=O)[O:1]C.O=[N+:2]=[O:3]
product: COCOC(=O)[O+:1](C)[O-:3].[O+]#[N:2]
bonds: broken N2–O3; formed O1–O3
barrier: 50 ± 1 kcal/mol
reaction energy: 44 ± 1 kcal/mol